Calculated reactions, lowest barriers found (gas phase, electronic energies; products apart; machine-learned potential)

CN(C)C(O)C(=O)CO
* CNC.O=CC(=O)CO, barrier 43 ± 1 kcal/mol, energy change 23 ± 1 kcal/mol  (loss of dimethylamine)
* CN(C)[C@@H]1O[C@@]1(O)CO, barrier 57 ± 1 kcal/mol, energy change 18 ± 1 kcal/mol
* CN(C)[C@@H](O)[C@@]1(O)CO1, barrier 62 ± 1 kcal/mol, energy change 16 ± 1 kcal/mol
* C=NC.O/C=C(/O)CO, barrier 67 ± 1 kcal/mol, energy change 35 ± 1 kcal/mol
* C=O.CN(C)C(O)C=O, barrier 109 ± 1 kcal/mol, energy change 26 ± 1 kcal/mol  (loss of formaldehyde)

---

C=C(F)[C@@]1(S)OCC[C@H]1C
* C=C(F)C(=S)C(C)CCO, barrier 35 ± 1 kcal/mol, energy change 7 ± 1 kcal/mol
* C[C@@H]1CCO[C@@]12S[C@@]2(C)F, barrier 53 ± 1 kcal/mol, energy change -7 ± 1 kcal/mol
* C=CCCO/C(S)=C(\C)F, barrier 57 ± 1 kcal/mol, energy change 20 ± 1 kcal/mol
* C[C@@H]1CCO[C@@]12S[C@]2(C)F, barrier 59 ± 1 kcal/mol, energy change -5 ± 1 kcal/mol
* C=C(F)C(=S)OCCCC, barrier 76 ± 1 kcal/mol, energy change 3 ± 1 kcal/mol
* C=CF.CC1CCOC1=S, barrier 77 ± 1 kcal/mol, energy change 9 ± 1 kcal/mol
* C=C(F)/C(S)=C(/C)CCO, barrier 84 ± 1 kcal/mol, energy change 8 ± 1 kcal/mol

---

OC1(O)CNO1
* O=C(O)CNO, barrier 33 ± 1 kcal/mol, energy change -23 ± 1 kcal/mol
* O.O=C1CNO1, barrier 42 ± 1 kcal/mol, energy change -1 ± 1 kcal/mol  (loss of water)
* C=N.O=C(O)O, barrier 48 ± 2 kcal/mol, energy change -47 ± 1 kcal/mol  (retro-[2+2] cycloaddition)

---

BCC(N)C(C)=N
* CC(=N)C1C[BH2-][NH2+]1, barrier 5 ± 1 kcal/mol, energy change -16 ± 1 kcal/mol  (ring closure (ring of 4))
* C[BH-]1CC(N)C=[NH+]1, barrier 58 ± 1 kcal/mol, energy change -28 ± 1 kcal/mol
* BCC(N)C#N.C, barrier 102 ± 1 kcal/mol, energy change 5 ± 1 kcal/mol  (loss of methane)